Loss of hydrogen bromide: 25 computed examples (electronic energies, gas phase; closed-shell steps only; ±0.6 kcal/mol)

(barrier; kcal/mol)
CC(=O)CC(Br)CC(C)=O | Br.CC(=O)/C=C/CC(C)=O | 52
CC(=O)CC(Br)S(C)=O | Br.CC(=O)/C=C/S(C)=O | 62
OCC(Br)Br | Br.BrC1CO1 | 60
CC(=O)C(C)Br | Br.C=CC(C)=O | 58
CC(=O)CC(C)Br | Br.C/C=C/C(C)=O | 52
CC#CC(Br)CC(C)=O | Br.CC#C/C=C/C(C)=O | 48
COc1ccc(CC(Br)CN)cc1 | Br.COc1ccc(/C=C/CN)cc1 | 51
C=CCC(Br)C1CCC1 | Br.C=CCC=C1CCC1 | 55
Nc1ccc(CC(Br)OC(F)(F)F)cc1 | Br.Nc1ccc(/C=C\OC(F)(F)F)cc1 | 50
NC(=O)C(Br)CO | Br.NC(=O)CC=O | 53
CC(Br)CN | Br.C/C=C\N | 53
C#CC(Br)C[SiH3] | Br.C#C/C=C/[SiH3] | 49
O=[N+]([O-])CCBr | Br.C=C[N+](=O)[O-] | 63
CC(Br)CC#N | Br.C/C=C/C#N | 58
C[Si](C)(C)C(Br)CC(N)=O | Br.C[Si](C)(C)/C=C/C(N)=O | 50
CCCC(Br)CO | Br.CCCCC=O | 59
FC(F)(F)OCC(Br)OC(F)(F)F | Br.FC(F)(F)O/C=C/OC(F)(F)F | 60
C#CCC(Br)Cc1cccs1 | Br.C#C/C=C/Cc1cccs1 | 56
CC(C)(C)C(Br)CC#N | Br.CC(C)(C)/C=C\C#N | 53
CC(Br)CCl | Br.C/C=C\Cl | 58
COC(=O)CC(Br)CC#N | Br.COC(=O)C/C=C\C#N | 59
COCC(Br)[Si](C)(C)C | Br.CO/C=C\[Si](C)(C)C | 55
C=CC(/N=C(/S)Br)=C(\C)[SiH2]N | Br.C=C/C(N=C=S)=C(\C)[SiH2]N | 19
NCCC(Br)C(F)F | Br.NC/C=C/C(F)F | 60
CC(Br)c1ccccc1 | Br.C=Cc1ccccc1 | 47